[1,5] shift of a group, calculated (gas phase, no zero-point energy; closed-shell steps only; from a machine-learned potential)

barrier, reaction energy in kcal/mol
- CCC1=C(C(C)=S)S1 → C=C1S/C1=C(\C)SC: 64.7 ± 0.6, -4.0 ± 0.6
- C=C1CN(N)C=C1C → CC(/C=N/N)=C1CC1: 62.1 ± 0.6, 21.2 ± 0.6
- O/C=C1\C=NOC1 → O=N/C=C1\CC1O: 62.6 ± 0.5, 46.2 ± 2.1
- OCC#Cc1ccccc1 → C=C=C=C1C=CC=CC1O: 100.9 ± 0.6, 36.5 ± 0.4
- N=CC1C=CC=C(O)S1 → N=CC1(O)C=CC=CS1: 48.9 ± 0.7, -1.4 ± 0.6
- O=C(F)N=C=C1CC1 → FC1=NC#CCCO1: 55.9 ± 0.6, 25.7 ± 0.6
- OC(=S)C1=COCO1 → O=CC1=C(O)SCO1: 49.0 ± 0.6, -3.4 ± 0.6
- CS(=O)(=O)C#CCC1CCC1 → C=C=C=S(C)(=O)OC1CCC1: 101.6 ± 2.2, 47.6 ± 0.8
- CC1=C(F)C=C=C1O → CC1=C=C(O)C=C1F: 52.0 ± 2.1, -1.6 ± 2.1
- CO/C(F)=N\C(C)=O → CO/C(C)=N\C(=O)F: 52.1 ± 0.6, -8.4 ± 0.6